Loss of carbon dioxide, calculated barrier and reaction energy (gas phase, no zero-point energy; products apart; closed-shell steps only; machine-learned potential)

barrier, reaction energy in kcal/mol
- N#CCCC(=O)CC(O)CC(=O)O → CC(O)CC(=O)CCC#N.O=C=O: 81.6 ± 0.9, -3.1 ± 0.9
- O=C(CC(O)C(=O)O)CC(F)(F)F → O=C(CCO)CC(F)(F)F.O=C=O: 81.8 ± 0.9, -4.2 ± 0.9
- O=C(O)CC(=O)CC(O)[SiH3] → C=C(O)CC(O)[SiH3].O=C=O: 28.6 ± 0.7, 4.6 ± 0.7
- O=C(O)CC(=O)CCO → C=C(O)CCO.O=C=O: 25.3 ± 0.4, 3.9 ± 0.4
- C=C(P)/C(C)=C(/C)OC(=O)O → CC(=O)/C(C)=C(\C)P.O=C=O: 41.0 ± 0.8, -14.8 ± 0.8
- O=C(O)CC(=O)CCO → CC(=O)CCO.O=C=O: 76.4 ± 0.5, -8.4 ± 0.4
- O=C(O)CCC(=O)CC(O)Cl → CCC(=O)CC(O)Cl.O=C=O: 76.4 ± 0.8, -4.9 ± 0.8
- C=C(P)/C(C)=C(/C)OC(=O)O → C=C(P)/C(C)=C(/C)O.O=C=O: 41.4 ± 0.8, -5.9 ± 0.8
- CSCC(=O)CC(O)CC(=O)O → CSCC(=O)CC(C)O.O=C=O: 82.0 ± 0.8, -0.9 ± 0.8
- O=C(O)CC(=O)CC(O)C1CC1 → CC(=O)CC(O)C1CC1.O=C=O: 75.1 ± 0.5, -9.0 ± 0.5